Computed reactions, easiest found (gas phase, no zero-point energy; relative to separate molecules; products apart, ions in contact)

Reactions of C=C/C(=N\CO)C(C)CC

| product | barrier (eV) | reaction energy (eV) |
|---|---|---|
| C=CC(=N)C(C)CC.C=O | 1.80 ± 0.03 | 0.66 ± 0.03 |
| C=N/C(=C\CO)C(C)CC | 1.99 ± 0.03 | 0.21 ± 0.03 |
| CCC(C)C1=NCOCC1 | 2.43 ± 0.03 | -0.64 ± 0.03 |

---

Reactions of C/C=C(\C)[SiH](O)C(C)=S

| product | barrier (eV) | reaction energy (eV) |
|---|---|---|
| C=C[C@]1(C)[Si@H](O)[C@]1(C)S | 2.06 ± 0.03 | 1.09 ± 0.03 |
| C/C=C(\C)[Si@]1(O)S[C@H]1C | 2.10 ± 0.03 | -0.79 ± 0.03 |
| C/C=C(C)/[Si](O)=C(/C)S | 2.53 ± 0.09 | 0.91 ± 0.03 |
| C=C1[C@H](C)S[C@@H](C)[Si@@H]1O | 2.55 ± 0.03 | -0.46 ± 0.03 |
| C=C(S)[SiH](O)/C(C)=C/C | 2.63 ± 0.03 | 0.10 ± 0.03 |
| C=C1S[C@H](C)[C@@H](C)[Si@H]1O | 2.65 ± 0.03 | -0.53 ± 0.03 |
| C/C=C\C.CC(=S)[SiH]=O | 2.74 ± 0.03 | 2.00 ± 0.03 |

---

Reactions of C=C(SC)C(=O)NCC

| product | barrier (eV) | reaction energy (eV) |
|---|---|---|
| C=C(SC)/C(O)=N\CC | 2.14 ± 0.03 | 0.72 ± 0.03 |
| CC/N=C([O-])/C(C)=[S+]\C | 2.43 ± 0.03 | 1.80 ± 0.03 |
| C=C.C=C(SC)C(=N)O | 2.74 ± 0.03 | 1.49 ± 0.03 |
| C=C([S-])/C(=[NH+]/CC)OC | 3.15 ± 0.03 | 1.53 ± 0.03 |
| C=CSC.CCN=C=O | 3.49 ± 0.03 | 0.85 ± 0.03 |
| C=C.C=C(SC)C(N)=O | 3.84 ± 0.03 | 1.08 ± 0.03 |
| C#CC(=O)NCC.CS | 3.93 ± 0.03 | 1.82 ± 0.03 |

---

Reactions of C=C1CBC(=O)CC1

| product | barrier (eV) | reaction energy (eV) |
|---|---|---|
| C=C1CC[BH-](C#[O+])C1 | 0.49 ± 0.02 | -0.41 ± 0.03 |
| C=C1CCC2(BO2)C1 | 2.04 ± 0.03 | -0.37 ± 0.02 |
| C=C1CBC(O)=CC1 | 2.74 ± 0.03 | -0.12 ± 0.02 |
| C=C1CCC2OB2C1 | 2.99 ± 0.02 | -0.37 ± 0.02 |

---

Reactions of CC(=O)/C=N\N.NC/C=C/NO

| product | barrier (eV) | reaction energy (eV) |
|---|---|---|
| C[C@H](/C=N\N)O[C@@H](/C=C\N)NO | 1.63 ± 0.04 | -0.29 ± 0.04 |
| CC(=O)CN=[NH2+].NC/C=C/N[O-] | 1.65 ± 0.09 | 1.21 ± 0.09 |

---

Reactions of NC[C@H]1NC=C[C@@H](S)N1

| product | barrier (eV) | reaction energy (eV) |
|---|---|---|
| NC[C@H]1NC=C[C@@H]([S-])[NH2+]1 | 1.38 ± 0.03 | 0.88 ± 0.03 |
| NC[C@H]1NC[C@H]2S[C@H]2N1 | 2.65 ± 0.03 | 0.08 ± 0.03 |
| N=CCC(S)/N=C/CN | 2.70 ± 0.03 | 0.48 ± 0.03 |
| N/C=C\C(S)/N=C/CN | 2.79 ± 0.03 | 0.54 ± 0.03 |

---

Reactions of C=C1C=CC1S.C=NP

| product | barrier (eV) | reaction energy (eV) |
|---|---|---|
| C=C1[C@H](S)C[C@H]1[N+](=C)[PH-] | 1.14 ± 0.03 | -0.41 ± 0.03 |
| PN1CCC2=C[C@H]1[C@H]2S | 1.23 ± 0.03 | 0.23 ± 0.03 |
| C=NP[C@]1(C)C=C[C@H]1S | 1.43 ± 0.09 | -1.33 ± 0.03 |
| PN1CC2=C[C@H](C1)[C@H]2S | 1.43 ± 0.03 | 0.29 ± 0.03 |
| PN1CC2=C[C@H](C1)[C@@H]2S | 1.55 ± 0.03 | 0.21 ± 0.03 |
| PNCCC1=CC=C1S | 1.90 ± 0.03 | 0.15 ± 0.03 |

---

Reactions of CC1=C[C@]2(C)NCS[C@@H]2C1

| product | barrier (eV) | reaction energy (eV) |
|---|---|---|
| C=N[C@@]1(C)C=C(C)C[C@H]1S | 2.17 ± 0.03 | 0.85 ± 0.03 |
| CC1=CC(SCN)C(C)=C1 | 2.62 ± 0.03 | 0.66 ± 0.03 |
| CC1=C[C@H](C)C[C@H]1SC=N | 2.91 ± 0.03 | 0.42 ± 0.03 |
| C.CC1=CC2SCNC2=C1 | 3.84 ± 0.03 | 1.09 ± 0.03 |
| C[C@@]12C[C@H]3SCN1[C@@]3(C)C2 | 3.91 ± 0.03 | 0.68 ± 0.03 |
| C[C@@H]1C[C@H]2SCN3[C@@H]1[C@@]23C | 4.01 ± 0.03 | 0.72 ± 0.03 |
| C=C(C)CC1SCN=C1C | 4.31 ± 0.03 | 0.52 ± 0.03 |